Computed reactions and their energies (gas phase, electronic energies; machine-learned potential, ±0.5 kcal/mol)

reactant: OC[C@@H]1[S:1][C@@H:2]2[O:3][C@H:4]12
product: OC[C@@H]1[S:1][C@@H:4]1[CH:2]=[O:3]
bonds: broken S1-C2, O3-C4; formed S1-C4
reaction energy: -26 kcal/mol

reactant: OC[C@@H]1[S:1][C@@H:2]2[O:3][C@H:4]12
product: OC[C@@H]1[S:1][C@H:4]1[CH:2]=[O:3]
bonds: broken S1-C2, O3-C4; formed S1-C4
reaction energy: -28 kcal/mol

reactant: OC[C@@H:1]1[S:2][C@@H:3]2O[C@H:4]12
product: OC/[CH:1]=[CH:4]\O[CH:3]=[S:2]
bonds: broken C1-S2, C3-C4
reaction energy: -15 kcal/mol

reactant: OC[C@@H:1]1[S:2][C@@H:3]2O[C@H:4]12
product: OC/[CH:1]=[CH:4]/O[CH:3]=[S:2]
bonds: broken C1-S2, C3-C4
reaction energy: -15 kcal/mol